Calculated start, saddle point and product (gas phase, no zero-point energy; from a machine-learned potential, ±0.03 eV)

C=C/C(S)=C\C(C)C → C/C=C(/S)C=C(C)C ([1,5] hydrogen shift)

Start (Å)
C -0.86 1.55 -1.90
C -1.54 1.51 -0.75
C -1.66 0.31 0.11
S -3.35 0.01 0.56
C -0.64 -0.45 0.53
C 0.82 -0.23 0.29
C 1.39 -1.31 -0.63
C 1.57 -0.23 1.63
H -0.81 2.45 -2.48
H -0.34 0.68 -2.28
H -2.09 2.38 -0.42
H -3.09 -0.87 1.54
H -0.88 -1.31 1.15
H 0.96 0.74 -0.19
H 1.25 -2.30 -0.19
H 0.89 -1.31 -1.60
H 2.45 -1.16 -0.79
H 1.44 -1.19 2.13
H 2.63 -0.07 1.47
H 1.19 0.55 2.28

Saddle point (Å), 1.63 eV above the start
C -0.14 1.43 -1.36
C -1.45 1.20 -0.89
C -1.76 0.19 0.03
S -3.47 0.06 0.50
C -0.75 -0.40 0.78
C 0.61 -0.36 0.38
C 1.03 -1.19 -0.83
C 1.64 -0.40 1.49
H 0.07 2.45 -1.67
H 0.34 0.71 -2.01
H -2.20 1.98 -1.00
H -3.27 -0.69 1.58
H -0.99 -0.65 1.81
H 0.54 0.87 -0.27
H 1.30 -2.19 -0.49
H 0.21 -1.29 -1.54
H 1.89 -0.76 -1.33
H 1.79 -1.42 1.85
H 2.60 -0.04 1.13
H 1.34 0.22 2.33

Product (Å), -0.29 eV from the start
C -0.08 1.73 -1.58
C -1.38 1.14 -1.13
C -1.57 0.46 0.01
S -3.24 0.06 0.47
C -0.54 0.11 0.99
C 0.55 -0.64 0.75
C 0.88 -1.24 -0.58
C 1.53 -0.93 1.85
H -0.20 2.78 -1.85
H 0.29 1.21 -2.47
H -2.24 1.31 -1.78
H -2.96 -1.14 0.99
H -0.72 0.45 2.00
H 0.68 1.65 -0.81
H 1.11 -2.30 -0.47
H 0.06 -1.13 -1.29
H 1.77 -0.76 -1.00
H 1.61 -2.01 2.01
H 2.52 -0.58 1.58
H 1.24 -0.46 2.79

Changing bonds at start, saddle and product (Å; atoms numbered as listed): C6–H14 1.09, 1.40, 2.77; C1–H14 2.62, 1.40, 1.09


CO/C(O)=C(\F)N(C)N → C/N=C(/F)C(=O)OC.N (loss of ammonia)

Start (Å)
C 2.93 -0.01 -0.49
O 1.86 -0.55 -1.26
C 0.62 -0.43 -0.78
O -0.15 -1.46 -1.18
C 0.11 0.57 -0.04
F 0.85 1.67 0.25
N -1.21 0.64 0.42
C -1.49 -0.24 1.55
N -2.13 0.30 -0.67
H 3.83 -0.50 -0.83
H 2.77 -0.22 0.57
H 3.01 1.07 -0.63
H -1.07 -1.13 -1.19
H -2.49 -0.02 1.94
H -0.77 -0.02 2.33
H -1.43 -1.29 1.27
H -3.06 0.33 -0.25
H -2.09 1.08 -1.30

Saddle point (Å), 0.77 eV above the start
C 2.91 0.08 -0.61
O 1.84 -0.64 -1.22
C 0.61 -0.53 -0.70
O -0.22 -1.41 -1.04
C 0.25 0.50 0.19
F 0.83 1.74 0.01
N -1.05 0.58 0.64
C -1.46 -0.47 1.56
N -2.02 0.37 -0.62
H 3.81 -0.45 -0.88
H 2.79 0.09 0.48
H 2.95 1.11 -0.97
H -1.56 -0.49 -1.04
H -2.52 -0.35 1.80
H -0.89 -0.33 2.47
H -1.28 -1.47 1.17
H -2.99 0.25 -0.34
H -1.91 1.20 -1.19

Product (Å), -1.77 eV from the start
C 3.03 -0.12 -0.35
O 1.96 -0.78 -1.03
C 0.70 -0.38 -0.84
O -0.21 -0.94 -1.37
C 0.48 0.80 0.08
F 1.07 1.91 -0.40
N -0.17 0.87 1.14
C -0.84 -0.31 1.67
N -3.19 0.08 -0.73
H 3.86 -0.82 -0.36
H 2.77 0.10 0.69
H 3.30 0.79 -0.87
H -2.38 -0.35 -1.16
H -1.90 -0.21 1.46
H -0.68 -0.33 2.74
H -0.50 -1.25 1.22
H -4.01 -0.35 -1.15
H -3.20 1.05 -1.03

Changing bonds at start, saddle and product (Å; atoms numbered as listed): O4–H13 0.98, 1.62, 2.25; N7–N9 1.46, 1.61, 3.64; N9–H13 1.85, 1.07, 1.01


CN=C=C1OCCCC1=O → OC1=C(C2=NC2)OCCC1

Start (Å)
C 3.16 -0.34 -2.24
N 2.62 0.41 -1.11
C 1.55 0.19 -0.60
C 0.36 0.04 -0.01
O 0.25 -0.84 1.05
C -0.73 -0.43 2.00
C -2.09 -0.33 1.33
C -2.06 0.76 0.27
C -0.78 0.78 -0.56
O -0.70 1.43 -1.59
H 3.29 0.35 -3.07
H 2.51 -1.16 -2.53
H 4.14 -0.72 -1.95
H -0.44 0.52 2.44
H -0.72 -1.20 2.77
H -2.85 -0.10 2.08
H -2.33 -1.29 0.89
H -2.11 1.75 0.74
H -2.90 0.70 -0.42

Saddle point (Å), 2.06 eV above the start
C 2.51 -0.17 -1.84
N 3.05 -0.91 -0.48
C 1.90 -0.51 -0.32
C 0.62 -0.25 0.14
O 0.27 -0.90 1.31
C -0.82 -0.27 1.97
C -2.00 -0.17 1.04
C -1.65 0.74 -0.13
C -0.25 0.54 -0.64
O 0.10 1.09 -1.72
H 1.46 0.42 -1.85
H 2.46 -0.95 -2.59
H 3.24 0.61 -1.99
H -0.51 0.72 2.32
H -1.03 -0.90 2.84
H -2.88 0.20 1.57
H -2.24 -1.17 0.68
H -1.72 1.79 0.17
H -2.33 0.61 -0.98

Product (Å), 0.49 eV from the start
C 2.81 -0.38 -1.64
N 2.95 -1.14 -0.31
C 1.88 -0.53 -0.54
C 0.59 -0.25 0.01
O 0.35 -0.84 1.23
C -0.73 -0.25 1.94
C -1.97 -0.17 1.07
C -1.69 0.75 -0.11
C -0.32 0.51 -0.64
O -0.08 1.11 -1.83
H 0.81 0.89 -2.11
H 2.72 -0.99 -2.53
H 3.41 0.52 -1.74
H -0.44 0.75 2.28
H -0.89 -0.89 2.81
H -2.82 0.19 1.65
H -2.22 -1.17 0.71
H -1.77 1.80 0.18
H -2.41 0.60 -0.92

Bond lengths, start to saddle to product (Å; atoms in order): C1–H11 1.09, 1.21, 2.41; C1–C3 2.36, 1.67, 1.46; O10–H11 4.39, 1.53, 0.96